Calculated barriers (electronic energies, gas phase; machine-learned potential, ±0.9 kcal/mol)

reactant: CCNC(=O)Nc1ccc(N)cc1
product: CC[NH2+]/C([O-])=N/c1ccc(N)cc1
barrier: 45.2 kcal/mol

reactant: CCNC(=O)Nc1ccc(N)cc1
product: CC/N=C(\[O-])[NH2+]c1ccc(N)cc1
barrier: 49.0 kcal/mol

reactant: CCNC(=O)Nc1ccc(N)cc1
product: CCN/C(O)=N/c1ccc(N)cc1
barrier: 76.5 kcal/mol

reactant: CCNC(=O)Nc1ccc(N)cc1
product: CCNC(=O)/N=C1\C=CC(N)=CC1
barrier: 78.8 kcal/mol